Calculated barriers (gas phase, no zero-point energy; closed-shell steps only; from a machine-learned potential, ±0.7 kcal/mol)

Start: CC[C@@H](S)[C@@](C)(CC)CN

| product | barrier (kcal/mol) |
|---|---|
| C/C=C/C(C)(CC)CN.S | 66.4 |
| CCC(C)CN.CCC=S | 75.4 |